Easiest calculated reactions found for C1CO1, by partner (gas phase, electronic energies; relative to separate molecules; machine-learned potential)

| partner | products | barrier (kcal/mol) | reaction energy (kcal/mol) |
|---|---|---|---|
| trimethylamine | C[N+](C)(C)CC[O-] | 46.3 ± 0.5 | 8.6 ± 0.5 |
| hydrogen bromide | OCCBr | 29.2 ± 0.3 | -35.0 ± 0.3 |
| phosphaethene | C1COPC1 | 38.0 ± 2.0 | -67.2 ± 0.3 |
| hydroxyborane | BOCCO | 30.5 ± 0.4 | -27.8 ± 0.3 |
| hydrazoic acid | [N-]=[N+]=NCCO | 46.5 ± 0.4 | -31.8 ± 0.4 |
| methylamine | CNCCO | 49.0 ± 0.4 | -33.5 ± 0.3 |